[1,3] hydrogen shift, calculated barrier and reaction energy (gas phase, electronic energies; closed-shell steps only; ±0.6 kcal/mol)

barrier, reaction energy in kcal/mol
C#CC1BCNC(O)=N1>>C#CC1BCNC(=O)N1  30.8  -13.5
C=C1C(N)=CC(S)N1C>>C=C1C(N)=CC([S-])[NH+]1C  32.0  24.4
O=C1COCNC1=O>>O=C1COCN=C1O  45.1  5.5
O/C(CCl)=C(\Cl)CS>>O=C(CCl)C(Cl)CS  67.4  -7.0